Isomers, calculated energies in kJ/mol (gas phase, electronic energies; best shapes found; machine-learned potential, ±3 kJ/mol)

CC1SCCCCN1O  0
C[C@@H]1CCN([C@@H](C)S)O1  7
C=CCCN(O)C(C)S  61
C=CCC[NH+](O)C(C)[S-]  110
C=CCC[NH+]([O-])C(C)S  122

CC[CH+]/C=C/C(F)(F)F  0
C[C@@H]1C[C@@H]1[CH+]C(F)(F)F  9
C[CH+]C/C=C/C(F)(F)F  39

CC1=N[C@@H](C)C[C@@H](N)NC1=S  0
C/C(=N/C(C)C)C(=S)/N=C/N  48
C/C(=N/C(C)C)C(=S)NC=N  52
CC1=C([S-])[NH+]=C(N)CC(C)N1  91
CC1=NC(C)=C([S-])[NH2+]C(N)C1  102
C/C(=N/C(C)/C=C/N)C(=N)S  112
CC1=C2N[C@@H](C[C@H](C)N1)NS2  138
CC1=N[C@@H](C)C[C@@H]([NH3+])N=C1[S-]  154

CC1(C)OCCC1=N  0
CC(C)C1=NOCC1  110
C/C=C(\N=O)C(C)C  207
CC(C)C1(N=O)CC1  238
CC(C)[C@@]12C[C@@H]1ON2  312

N#COC1CN=CC=N1  0
N#COC1C=NCC=N1  0
N#COC1=CNCC=N1  14
N#COC1=NC2CN2C1  54

N=CCC1=CCC1=O  0
OC12CC=C1CC=N2  56
O=C1C[C@@H]2N=CC[C@@H]12  61

Clc1ccc(C2=NOCC2)cc1  0
C/C=C(\N=O)c1ccc(Cl)cc1  109
C=CC(N=O)c1ccc(Cl)cc1  137

C=CC(C)(C)/N=N/C  0
C=CC(C)(C)NN=C  5
C=NN1C(C)C1(C)C  34

COC1=C(C)S[C@@H](C)[C@H]1C  0
C=CC(C)/C(OC)=C(/C)S  100
CO[C@@]1(C(C)=S)[C@H](C)[C@@H]1C  108
C=C(S)C1(OC)[C@@H](C)[C@@H]1C  117

CCC(B(C)S)=C(C)C  0
C/C=C(\B(C)S)C(C)C  3
CC[C@@]1(B(C)S)C[C@H]1C  21
CB(S)C1(C(C)C)CC1  27
CSBC1(C(C)C)CC1  75